[1,3] hydrogen shift: 10 computed examples (electronic energies, gas phase; closed-shell steps only; from a machine-learned potential, ±3 kJ/mol)

(reaction energy, barrier; kJ/mol)
- CC([O-])(O)COC(F)(F)F → CC(O)(O)[CH-]OC(F)(F)F: 102, 180
- CCC(C)(N)CCl → CCC(C)([NH3+])[CH-]Cl: 268, 292
- CC#CN(CO)N(C)S → CC#C[NH+](CO)N(C)[S-]: 126, 165
- NP1CC=CN(CS)C1 → NP1CC=C[NH+](C[S-])C1: 120, 151
- CS[Si@@H]1[C@H](Cl)COCN1O → CS[Si-]1C(Cl)COCN1[OH2+]: 261, 262
- CC(=O)OCC(C)([O-])O → CC(=O)O[CH-]C(C)(O)O: 115, 185
- CP(C)(=O)c1cccc(N)c1 → C=P(C)(O)c1cccc(N)c1: 153, 242
- C=C=CCC(NC=O)NSN → C=C=CCC(/N=C\[O-])[NH2+]SN: 131, 211
- CC([O-])(O)COc1ccccc1 → CC(O)(O)[CH-]Oc1ccccc1: 117, 193
- N[C@@H]1C(=O)CC[C@H]1Cl → [NH3+]C1C(=O)CC[C-]1Cl: 247, 275